Easiest reactions found, calculated (gas phase, electronic energies; products apart; closed-shell steps only; machine-learned potential)

reaction, barrier, reaction energy (eV)
CC(C)C(=N)C1CC1 -> C=CCC(=N)C(C)C | 2.86 ± 0.09 | -0.15 ± 0.02
CC(C)C(=N)C1CC1 -> C=C/C=C(\N)C(C)C | 3.08 ± 0.09 | -0.24 ± 0.02
CC(C)C(=N)C1CC1 -> CC(C)C(N)=C1CC1 | 4.11 ± 0.03 | 0.65 ± 0.02
CC(C)C(=N)C1CC1 -> C1CC1.CC(C)C#N | 4.22 ± 0.02 | 0.37 ± 0.02
CC(C)C(=N)C1CC1 -> CCC.N#CC1CC1 | 4.37 ± 0.03 | 0.36 ± 0.02
CC(C)C(=N)C1CC1 -> C1CC1.CC(C)=C=N | 4.58 ± 0.02 | 1.54 ± 0.02